Hydrogen shift, carried by another molecule: 12 computed examples (gas phase, no zero-point energy; relative to separate molecules; products apart, ions in contact; closed-shell steps only)

barrier, reaction energy in kcal/mol
- C#[N+][O-].FCCF → FCCF.[C-]#[N+]O: 70 ± 1, 15 ± 1
- C#[N+][O-].OCCCF → OCCCF.[C-]#[N+]O: 41 ± 1, 15 ± 1
- CC(=O)OC(=O)CCC#N.CN(C)C → CC(=O)O/C([O-])=C/CC#N.C[NH+](C)C: 94 ± 2, 5 ± 1
- FC1C=CN1.NCC(F)C12[CH-][S+]1O2 → FC1CC=N1.NCC(F)C12[CH-][S+]1O2: 36 ± 1, -9 ± 1
- C#[N+][O-].OCCF → OCCF.[C-]#[N+]O: 68 ± 1, 15 ± 1
- C#[N+][O-].C=CCCF → C=CCCF.[C-]#[N+]O: 66 ± 1, 15 ± 1
- C=CC(=C)C.CC(=O)OC(=O)CCCl → C=C(O)OC(=O)CCCl.C=CC(=C)C: 74 ± 1, 20 ± 1
- C#[N+][O-].CC(=O)CCF → CC(=O)CCF.[C-]#[N+]O: 66 ± 1, 15 ± 1
- O=C(O)CCF.c1ccoc1 → OC(O)=CCF.c1ccoc1: 80 ± 1, 24 ± 1
- C#[N+][O-].OB(O)CF → OB(O)CF.[C-]#[N+]O: 71 ± 1, 15 ± 1
- C#[N+][O-].C=CCF → C=CCF.[C-]#[N+]O: 66 ± 1, 15 ± 1
- CN.O=CCF → CN.O/C=C/F: 31 ± 1, 10 ± 1